Computed reactions, easiest found (electronic energies, gas phase; reactants and products apart; closed-shell steps only)

reaction, barrier, reaction energy (kcal/mol)
C=CC(C=C)(C=O)C(C)=O>>C=C=O.C=CC(C=C)=CO  49.9 ± 0.4  24.9 ± 0.4
C=CC(C=C)(C=O)C(C)=O>>C#C.C/C=C(\C=O)C(C)=O  64.6 ± 0.4  31.2 ± 0.4
C=CC(C=C)(C=O)C(C)=O>>C#C.C=C/C(C=O)=C(/C)O  68.9 ± 0.4  36.6 ± 0.4
C=CC(C=C)(C=O)C(C)=O>>C=CC1(C=O)CCCC1=O  71.0 ± 2.0  -20.6 ± 0.4
CP(C)[C-]1C2=C[N+]21C>>C/N=C/C#CP(C)C  8.5 ± 0.6  -88.7 ± 0.6
CP(C)[C-]1C2=C[N+]21C>>C#C/C(=N/C)P(C)C  15.2 ± 0.6  -81.3 ± 0.6
FC1CCON1>>C1=NOCC1.F  44.4 ± 0.4  2.7 ± 0.4
FC1CCON1>>C1=CNOC1.F  48.3 ± 0.4  18.9 ± 0.4
FC1CCON1>>CC=O.N=CF  64.2 ± 0.4  -18.6 ± 0.4
CS[C@@H](C)[C@]1(C)C=N1>>[C-]#[N+][C@H](C)[C@H](C)SC  41.0 ± 0.6  -19.6 ± 0.6
CS[C@@H](C)[C@]1(C)C=N1>>CS[C@@H](C)[C@@H](C)C#N  44.9 ± 2.1  -40.8 ± 0.6
CS[C@@H](C)[C@]1(C)C=N1>>C=CSC.CC1=CN1  69.8 ± 0.6  55.3 ± 0.6
OC[C@@]12CC[C@@]([SiH3])(CO1)[C@H]2Br>>OCC1=CC[C@@]([SiH3])(CO)[C@H]1Br  76.0 ± 0.8  7.1 ± 0.8
OC[C@@]12CC[C@@]([SiH3])(CO1)[C@H]2Br>>O/C=C1/CC[C@@]([SiH3])(CO)[C@H]1Br  79.4 ± 0.8  4.9 ± 0.8
OC[C@@]12CC[C@@]([SiH3])(CO1)[C@H]2Br>>C=O.[SiH3][C@]12CC[C@H](OC1)[C@@H]2Br  102.3 ± 0.8  23.7 ± 0.8
OC[C@@]12CC[C@@]([SiH3])(CO1)[C@H]2Br>>OC[C@@]12CC[C@@H](CO1)[SiH2][C@H]2Br  103.2 ± 2.2  -8.1 ± 0.8
OC[C@@]12CC[C@@]([SiH3])(CO1)[C@H]2Br>>O[C@@H]1[C@@H]2CC[C@@]([SiH3])(CO2)[C@H]1Br  119.3 ± 0.8  -2.6 ± 0.8
C=C(N)BCN.CC(O)C#CCl>>CC(=[NH2+])[BH-](CN)C(Cl)=C=C(C)O  16.4 ± 0.9  -40.6 ± 0.8
C=C(C#COC)NN>>C=C(NN)C(C)=C=O  47.4 ± 2.1  -42.1 ± 0.6
C=C(C#COC)NN>>COC#C/C(C)=N\N  53.8 ± 0.6  -14.8 ± 0.6
C=C(C#COC)NN>>CC(=C=C1CO1)NN  66.5 ± 0.6  0.7 ± 0.6
C/C(Cl)=C/C1CN(C)[S+]2C[BH-]12>>C.C/C(Cl)=C/C1C=N[S+]2C[BH-]12  80.4 ± 2.1  5.5 ± 0.8
C[C@@]1(OCN)O[C@@H]1CN>>CC(OCN)C(=O)CN  44.8 ± 0.6  -16.8 ± 0.6
C[C@@]1(OCN)O[C@@H]1CN>>C=N.C[C@@]1(O)O[C@@H]1CN  52.8 ± 0.6  17.6 ± 0.6
C[C@@]1(OCN)O[C@@H]1CN>>C=C(OCN)C(O)CN  54.5 ± 0.6  -8.1 ± 0.6
C[C@@]1(OCN)O[C@@H]1CN>>CC(O)(/C=C/N)OCN  63.3 ± 0.6  -16.2 ± 0.6
CCCC(C)C(=N)[SiH3]>>CCCC(C)C(N)=[SiH2]  51.8 ± 0.6  18.6 ± 0.6
CCCC(C)C(=N)[SiH3]>>CCCC(C)[SiH3].[C-]#[NH+]  66.3 ± 0.6  24.3 ± 0.6
CCCC(C)C(=N)[SiH3]>>CCC[C@@H](C)[C@H]1N[SiH2]1  75.5 ± 2.1  3.4 ± 0.6
CC(O)(F)P>>CC(=O)P.F  41.3 ± 0.3  6.8 ± 0.4
CC(O)(F)P>>CC(O)=P.F  46.3 ± 0.3  11.1 ± 0.3
CC(O)(F)P>>CC(=O)F.P  53.3 ± 0.4  1.0 ± 0.4
CC(O)(F)P>>C=C(O)P.F  53.4 ± 0.3  17.9 ± 0.4
CC(O)(F)P>>CC(F)=P.O  57.4 ± 0.4  17.9 ± 0.4
CC(O)(F)P>>C.O=C(F)P  88.3 ± 0.4  2.9 ± 0.4
O=N[C@@]1(CO)ON[C@H]1O>>O=CNO/C(CO)=N\O  21.7 ± 0.6  -37.2 ± 0.7
O=N[C@@]1(CO)ON[C@H]1O>>O/C=N/O/C(CO)=N\O  22.6 ± 0.6  -29.4 ± 0.6
O=N[C@@]1(CO)ON[C@H]1O>>C=O.O/N=C1/ONC1O  33.1 ± 0.6  6.0 ± 0.6
O=N[C@@]1(CO)ON[C@H]1O>>O=NNC(O)C(=O)CO  35.5 ± 2.1  -55.9 ± 0.6